Lowest calculated barriers found (gas phase, electronic energies; products apart)

reaction, barrier, reaction energy (kcal/mol)
C=C(C)C1(OC#N)CC1 >> CC(CN=C=O)=C1CC1  25.6 ± 0.6  -15.2 ± 0.6
C=C(C)C1(OC#N)CC1 >> C=C(C)C1(N=C=O)CC1  52.8 ± 0.6  -25.1 ± 0.6
C=C(C)C1(OC#N)CC1 >> CC1=C(OC#N)CCC1  54.2 ± 2.1  -24.1 ± 0.6
C=C(C)C1(OC#N)CC1 >> C=C1CC(=N)OC12CC2  79.2 ± 0.7  -18.4 ± 0.6
C=C(C)C1(OC#N)CC1 >> C=C(C)[C@@]12C[C@@H]1C(=N)O2  90.9 ± 0.7  1.4 ± 0.6
C=C/N=C(/C)C(O)OC >> CO[C@@H](O)[C@@]1(C)CC=N1  38.5 ± 0.7  2.2 ± 0.6
C=C/N=C(/C)C(O)OC >> CO[C@@H]1O[C@@H](C)N=C1C  40.0 ± 0.6  -22.3 ± 0.6
C=C/N=C(/C)C(O)OC >> C=C/N=C(/C)C=O.CO  48.2 ± 0.6  13.5 ± 0.6
C=C/N=C(/C)C(O)OC >> C=CN/C(C)=C\O.C=O  56.7 ± 0.6  15.3 ± 0.6
C=C/N=C(/C)C(O)OC >> COC/C=N\C(C)=C\O  58.8 ± 0.7  8.7 ± 0.6
C=C/N=C(/C)C(O)OC >> C=CNC(=C)C(O)OC  66.3 ± 0.6  -1.1 ± 0.6
CS[C@@H](S)[C@H](N)[C@](C)(Cl)CN >> CS.C[C@@](Cl)(CN)[C@@H](N)C=S  37.7 ± 0.8  20.5 ± 0.8
CS[C@@H](S)[C@H](N)[C@](C)(Cl)CN >> CS/C=C(/N)C(C)(Cl)CN.S  62.8 ± 0.8  17.5 ± 0.8
CS[C@@H](S)[C@H](N)[C@](C)(Cl)CN >> CS[C-](S)[C@H]([NH3+])[C@](C)(Cl)CN  63.1 ± 0.8  55.6 ± 0.8
CS[C@@H](S)[C@H](N)[C@](C)(Cl)CN >> CC(Cl)(CN)CN.CSC=S  73.9 ± 0.8  11.9 ± 0.8
CS[C@@H](S)[C@H](N)[C@](C)(Cl)CN >> CC(Cl)(C=N)CN.CSCS  82.4 ± 2.2  20.2 ± 0.8
CC(=N)N(C)NCC=S >> CC1NC(=S)CNN1C  49.7 ± 0.6  -19.2 ± 0.7
CC(=N)N(C)NCC=S >> CNC(C)=N.N=CC=S  55.9 ± 0.6  -8.0 ± 0.6
CC(=N)N(C)NCC=S >> CC1NSC=CNN1C  57.6 ± 0.8  4.8 ± 0.7